Loss of ethane, calculated reaction energy and barrier (gas phase, electronic energies; products apart; closed-shell steps only)

reaction energy, barrier in kcal/mol
C#C[C@]1(C)N[C@@](C)(CC)[C@@H]1C>>C#C[C@]1(C)N=C(C)[C@@H]1C.CC  +17 ± 1  103 ± 1
CCC(=N)/C(=N/C=N)SC>>CC.CS/C(C#N)=N\C=N  +12 ± 1  91 ± 2
CC[SiH](C)O/C(Br)=C(/C)O>>CC.CC1=C(Br)O[SiH](C)O1  -14 ± 1  50 ± 1
CCC1(S)CNCO1>>CC.S=C1CNCO1  +11 ± 1  79 ± 1